Calculated reaction energies (gas phase, no zero-point energy; reactants and products apart; closed-shell steps only; ±0.4 kcal/mol)

Start: CCO.NCCC(=O)O

| product | reaction energy (kcal/mol) | kind |
|---|---|---|
| CCOC(O)(O)CCN | -1.8 | addition |
| NCCC(O)(O)CCO | +0.5 | addition |
| CCNCCC(=O)O.O | -6.6 |  |

Start: CC(C)(C)CC(=O)O.CCO

| product | reaction energy (kcal/mol) | kind |
|---|---|---|
| CC(C)(C)C.CCOC(=O)O | -7.0 |  |

Start: C#CCC(=O)O.CCO

| product | reaction energy (kcal/mol) | kind |
|---|---|---|
| C#CCC(O)(O)OCC | -3.1 | addition |
| CCO/C=C/CC(=O)O | -34.4 | addition |
| CCO/C=C\CC(=O)O | -33.5 | addition |

Start: C#CCCC(=O)O.CCO

| product | reaction energy (kcal/mol) | kind |
|---|---|---|
| C#CCCC(=O)OCC.O | -4.2 |  |
| C=C(CCC(=O)O)OCC | -30.9 | addition |
| CCO/C=C/CCC(=O)O | -31.5 | addition |

Start: CCO.O=C(O)CCO

| product | reaction energy (kcal/mol) | kind |
|---|---|---|
| CCOC(O)(O)CCO | -0.1 | addition |
| CCOC(=O)CCO.O | -4.3 |  |
| CCO.CCOC(=O)O | -3.9 |  |

Start: CCO.O=CCC(=O)O

| product | reaction energy (kcal/mol) | kind |
|---|---|---|
| CCOC(=O)CC=O.O | -4.4 |  |

Start: CC(C)CC(=O)O.CCO

| product | reaction energy (kcal/mol) | kind |
|---|---|---|
| CCOC(O)(O)CC(C)C | +1.7 | addition |

Start: CCO.COCC(=O)O

| product | reaction energy (kcal/mol) | kind |
|---|---|---|
| CCOC(O)(O)COC | -2.9 | addition |
| CCOC(=O)COC.O | -4.2 |  |
| COCC(=O)CCO.O | +5.8 |  |